Isomers by computed energy, eV (gas phase, electronic energies; best shapes found; ±0.02 eV)

CC[C@]1(N)S[C@H]1NC < CCSC(N)/C=N/C < CCS/C(N)=C/NC
0.00, 0.18, 0.20

CCC(=O)C(C)S < CC[C@]1(O)S[C@H]1C < CC(S)C1(O)CC1
0.00, 0.37, 0.89